[1,3] hydrogen shift, calculated reaction energy and barrier (gas phase, no zero-point energy; closed-shell steps only; from a machine-learned potential, ±0.6 kcal/mol)

(reaction energy, barrier; kcal/mol)
C/C(N)=N\NC(F)BO → CC(=N)NNC(F)BO: 1.8, 46.2
CCC1N=C1CC=O → CCC1N=C1/C=C\O: -2.9, 63.8
BC1=C(OCC)NCC1 → [BH2-]=C1CCN=C1[OH+]CC: 46.6, 65.6
C/N=C(\F)C1CCO1 → CN/C(F)=C1\CCO1: 11.4, 73.1